Lowest calculated barriers found (electronic energies, gas phase; products apart, ions in contact; closed-shell steps only; from a machine-learned potential)

O=C=C1N=C[C@]12S[C@H]2F
→ [O-]C1=C=[N+]=C[C@]12S[C@H]2F: ΔE 121 ± 9 kJ/mol, activation energy 148 ± 3 kJ/mol  ([1,2] shift of a group)
→ O=C=C1N=CC(=S)C1F: ΔE -145 ± 3 kJ/mol, activation energy 202 ± 3 kJ/mol
→ O=C=C1[N-]C=C1/[S+]=C\F: ΔE 159 ± 3 kJ/mol, activation energy 215 ± 9 kJ/mol  (ring opening)
→ O=C=C1N=CC1(F)C=S: ΔE 9 ± 3 kJ/mol, activation energy 242 ± 3 kJ/mol
→ O=CC1=C(C(F)=S)C=N1: ΔE 48 ± 3 kJ/mol, activation energy 296 ± 3 kJ/mol

* * *

ON1CON2CC12
→ C=N/C=N/O.C=O: ΔE -113 ± 2 kJ/mol, activation energy 167 ± 2 kJ/mol  (loss of formaldehyde)
→ O=CN(O)C1CN1: ΔE -192 ± 2 kJ/mol, activation energy 217 ± 9 kJ/mol
→ CC1=NOCN1O: ΔE -128 ± 2 kJ/mol, activation energy 225 ± 9 kJ/mol
→ C1=NC2CN2O1.O: ΔE -157 ± 2 kJ/mol, activation energy 236 ± 2 kJ/mol  (loss of water)
→ OCN(O)C1C=N1: ΔE -71 ± 2 kJ/mol, activation energy 239 ± 9 kJ/mol
→ C1N=C2CN2O1.O: ΔE 18 ± 2 kJ/mol, activation energy 297 ± 2 kJ/mol  (loss of water)
→ ON1CO[C@H]2N[C@H]21: ΔE -130 ± 2 kJ/mol, activation energy 380 ± 2 kJ/mol
→ CON1CC1N=O: ΔE 74 ± 2 kJ/mol, activation energy 438 ± 2 kJ/mol
→ O=NCON1CC1: ΔE 72 ± 2 kJ/mol, activation energy 468 ± 2 kJ/mol

* * *

CCC1(C)CC=CO1
→ C=C(CC)C/C=C\O: ΔE 52 ± 1 kJ/mol, activation energy 249 ± 1 kJ/mol
→ CCC(C)/C=C\C=O: ΔE 22 ± 1 kJ/mol, activation energy 269 ± 1 kJ/mol
→ C/C=C(\C)CCC=O: ΔE 22 ± 1 kJ/mol, activation energy 283 ± 1 kJ/mol
→ CC/C(C)=C/CC=O: ΔE 23 ± 1 kJ/mol, activation energy 284 ± 1 kJ/mol
→ C=C(CC)CCC=O: ΔE 27 ± 1 kJ/mol, activation energy 286 ± 1 kJ/mol
→ CC/C(C)=C\CC=O: ΔE 22 ± 1 kJ/mol, activation energy 289 ± 1 kJ/mol

* * *

C[C@H]1CN(C)C[C@@H]1Br
→ CC1=CC[NH+](C)C1.[Br-]: ΔE -5 ± 3 kJ/mol, activation energy 219 ± 2 kJ/mol  (loss of bromide)
→ Br.CC1=CCN(C)C1: ΔE 83 ± 2 kJ/mol, activation energy 226 ± 2 kJ/mol  (loss of hydrogen bromide)
→ CC1C[NH+](C)C[C-]1Br: ΔE 236 ± 2 kJ/mol, activation energy 291 ± 2 kJ/mol  (hydrogen shift)
→ CC1[CH-][NH+](C)CC1Br: ΔE 235 ± 2 kJ/mol, activation energy 324 ± 2 kJ/mol  ([1,2] hydrogen shift)

* * *

CC1=C2CC=CCN2CC1
→ CC1CC[N+]2=C1CC=C[CH-]2: ΔE 66 ± 3 kJ/mol, activation energy 284 ± 3 kJ/mol  ([1,4] hydrogen shift)

* * *

CC(S)=C1CC1
→ CCC1=C(C)S1: ΔE 22 ± 2 kJ/mol, activation energy 201 ± 2 kJ/mol
→ CC(=S)C1=CC1.[H][H]: ΔE 193 ± 2 kJ/mol, activation energy 288 ± 2 kJ/mol  (loss of hydrogen)
→ C=C(S)C1=CC1.[H][H]: ΔE 207 ± 2 kJ/mol, activation energy 346 ± 2 kJ/mol  (loss of hydrogen)